Isomers by computed energy, kcal/mol (electronic energies, gas phase; best shapes found; ±0.6 kcal/mol)

CC1=C(Cl)CNCC1=O < CC1=C(O)C=NCC1Cl < CC1=C(O)CNC=C1Cl < CC1=C(Cl)CNC=C1O < C=C(Cl)/C(C)=C(/O)C=N < CC1=C(Cl)CN[C@@H]2O[C@H]12 < CC1=C(O)CN2CC12Cl < CC1=C(Cl)[CH-][NH+]=CC1O
0, 6, 11, 13, 16, 25, 26, 28

CC(N)(CSN)C(N)=S < C[C@@]1(N)CSN[C@@]1(N)S < CC(N)(CSN)C(=N)S
0, 6, 13